[1,2] hydrogen shift, calculated barrier and reaction energy (gas phase, electronic energies; closed-shell steps only)

(barrier, reaction energy; kcal/mol)
CC(Cl)CC(=[NH2+])[BH2-]F | C[C@H](Cl)C[C@H](N)BF | 8.4 ± 0.6 | -12.2 ± 0.6
[O-]/C=C1/CC=C=[NH+]1 | O=CC1=NC=CC1 | 43.6 ± 0.5 | -56.0 ± 0.5
CC1=C(S)C(=O)NC1 | CC1C=[NH+]C([O-])=C1S | 53.4 ± 0.6 | +40.7 ± 0.6
C=CCC#CNC | C=C/C=C\[C]NC | 59.3 ± 0.6 | +7.7 ± 0.5
C=C(S)N1CN=NC1C(C)C | C=C(S)N1CN=[NH+][C-]1C(C)C | 61.0 ± 0.8 | +22.9 ± 0.8
OC#CCC1=CC1 | O[C]/C=C\C1=CC1 | 62.8 ± 0.3 | +15.8 ± 0.3
CSc1c[n+](C)[c-]n1C | CSC1[C]N(C)[C]N1C | 68.1 ± 0.7 | +48.9 ± 0.6
CNC#CO[C@H](C)C[C@@H](C)O | C/N=C\[C]O[C@H](C)C[C@@H](C)O | 71.9 ± 0.8 | +17.3 ± 0.8
CC1(ON)C=CCN1 | CC1(ON)C=C[CH-][NH2+]1 | 72.4 ± 0.6 | +43.6 ± 0.6
CN(C)OC1=NCCC1 | CN(C)OC1=[NH+][CH-]CC1 | 84.0 ± 0.6 | +46.4 ± 0.6